Easiest reactions found, calculated (electronic energies, gas phase; products apart; from a machine-learned potential)

product, barrier, reaction energy (kJ/mol)

C=C=C/N=N\C(S)(Br)CN
Br.C=C=C=N/N=C(\S)CN	134 ± 9	25 ± 3  (loss of hydrogen bromide)

---

C=C(Cl)[C@@]1(O)CC[C@H]1S
C/C(Cl)=C(\O)CCC=S	132 ± 3	-24 ± 3
C=C(Cl)C(=[OH+])CCC[S-]	267 ± 3	153 ± 9
C=C(Cl)C(O)(C=S)CC	290 ± 3	-13 ± 3
C[C@]1(Cl)O[C@@]12CC[C@H]2S	291 ± 3	27 ± 3
C=C(Cl)C(=O)CCCS	318 ± 3	-61 ± 3
C=C(Cl)C1=CCC1S.O	332 ± 3	56 ± 3  (loss of water)
C=C(Cl)C1(O)C=CC1.S	336 ± 9	109 ± 3  (loss of hydrogen sulfide)